[R]COC(C)=S: calculated barriers for 27 substituents R (gas phase, no zero-point energy; products apart; closed-shell steps only; lowest routes found; from a machine-learned potential)

R = oxiranyl: CC(=S)OCC1CO1 → C=C=S.OCC1CO1

barrier, reaction energy (kcal/mol)
fluoro: 75.2 ± 0.5, +33.0 ± 0.4
benzyl: 77.8 ± 0.8, +35.3 ± 0.8
isopropenyl: 77.9 ± 0.6, +35.7 ± 0.6
4-(trifluoromethyl)phenyl: 78.2 ± 1.1, +35.3 ± 1.1
4-chlorophenyl: 78.2 ± 0.8, +35.6 ± 0.8
4-pyridyl: 78.2 ± 0.8, +35.1 ± 0.8
methoxy: 78.2 ± 0.5, +32.4 ± 0.5
methyl: 78.3 ± 0.4, +36.6 ± 0.4
isopropyl: 78.3 ± 0.6, +36.8 ± 0.6
hydroxymethyl: 78.4 ± 0.5, +34.3 ± 0.5
trifluoromethyl: 78.5 ± 0.6, +33.0 ± 0.6
2-thienyl: 78.5 ± 0.7, +35.4 ± 0.7
cyanomethyl: 79.2 ± 0.6, +34.2 ± 0.6
2-hydroxyethyl: 79.2 ± 0.6, +34.4 ± 0.6
4-fluorophenyl: 79.4 ± 0.8, +35.6 ± 0.8
oxiranyl: 79.6 ± 0.6, +33.6 ± 0.6
fluoromethyl: 79.7 ± 0.5, +34.0 ± 0.5
ethyl: 79.7 ± 0.5, +36.7 ± 0.5
trimethylsilyl: 79.7 ± 0.6, +37.5 ± 0.6
methoxymethyl: 79.8 ± 0.6, +33.7 ± 0.6
acetamido: 79.8 ± 0.6, +34.1 ± 0.6
2-oxopropyl: 80.1 ± 0.6, +33.3 ± 0.6
propynyl: 80.3 ± 0.6, +35.1 ± 0.6
methoxycarbonyl: 80.4 ± 0.6, +32.5 ± 0.6
methylthio: 81.5 ± 0.5, +33.4 ± 0.5
amino: 82.4 ± 0.4, +37.1 ± 0.4
dimethylamino: 84.4 ± 0.6, +36.1 ± 0.6